Isomers, calculated energies in kcal/mol (electronic energies, gas phase; best shapes found; from a machine-learned potential, ±0.6 kcal/mol)

| isomer | energy |
|---|---|
| CC#CCC(=N)Cl | 0.0 |
| CC=C=CC(=N)Cl | 0.8 |
| CC#C/C=C(/N)Cl | 2.9 |
| C=C=C=CC(N)Cl | 17.3 |

| isomer | energy |
|---|---|
| CCC(=C=C=N)CN | 0.0 |
| C=CC(C#CN)CN | 3.9 |
| C[C@@H]1C(=C=N)[C@H]1CN | 4.6 |
| C[C@@H]1C(=C=N)[C@@H]1CN | 5.9 |
| C[C@@H]1C2=C1[C@@H](N)NC2 | 28.1 |
| CC1C([C]N)=C1CN | 41.9 |

| isomer | energy |
|---|---|
| CC(C#N)B(S)CN | 0.0 |
| CC#CNB(S)CN | 9.6 |
| CC(=C=N)B(S)CN | 17.2 |

| isomer | energy |
|---|---|
| C=NCC1(C)CCOCC1=O | 0.0 |
| C=NCC(C)(CC)C(=O)C=O | 3.7 |
| C=NCC1(C)CCOC=C1O | 5.9 |
| C=N/C=C(\C)CCOCC=O | 21.3 |
| C=NC/C(C)=C\COCC=O | 26.6 |
| C=NCC(=C)CCOCC=O | 26.9 |

| isomer | energy |
|---|---|
| CC#Cc1n[nH]c(=O)o1 | 0.0 |
| CC#Cc1nnc(O)o1 | 14.0 |
| CC#Cc1[nH+]nc([O-])o1 | 16.4 |
| O=c1[nH]nc(C2=CC2)o1 | 20.1 |

| isomer | energy |
|---|---|
| CC(/C=N/N)=C\C=O | 0.0 |
| C=C(/C=N/N)CC=O | 4.1 |
| C=C(/C=C\O)/C=N/N | 5.0 |
| C=C(/C=C/O)/C=N/N | 10.4 |
| N/N=C/C1=CC(O)C1 | 20.7 |